Easiest reactions found, calculated (electronic energies, gas phase; relative to separate molecules; ±0.8 kcal/mol)

Reactant: C#N.C=C/C=C/OC(F)(F)F
Product: N#CC/C=C\COC(F)(F)F
Barrier: 36 kcal/mol
Reaction energy: -24 kcal/mol

Reactant: C#N.C=C/C=C/OC(F)(F)F
Product: C/C=C\C(C#N)OC(F)(F)F
Barrier: 39 kcal/mol
Reaction energy: -20 kcal/mol

Reactant: C#N.C=C/C=C/OC(F)(F)F
Product: N=CCC=C=COC(F)(F)F
Barrier: 46 kcal/mol
Reaction energy: +9 kcal/mol

Reactant: C#N.C=C/C=C/OC(F)(F)F
Product: C=C=CC(N=C)OC(F)(F)F
Barrier: 56 kcal/mol
Reaction energy: +11 kcal/mol

Reactant: C#N.C=C/C=C/OC(F)(F)F
Product: C/C=C/C(C#N)OC(F)(F)F
Barrier: 62 kcal/mol
Reaction energy: -22 kcal/mol